Computed reactions, easiest found (electronic energies, gas phase; relative to separate molecules; ±0.6 kcal/mol)

From CC(=O)[SiH3].Cl/C=C1\CN1
→ C[C@@](O)([SiH3])[C@@H](Cl)C1=NC1: ΔE -21.1 kcal/mol, activation energy 15.0 kcal/mol  (addition)
→ C=C([SiH3])OC1(CCl)CN1: ΔE -25.5 kcal/mol, activation energy 36.6 kcal/mol  (addition)
→ CC(=[SiH2])OC1(CCl)CN1: ΔE -2.1 kcal/mol, activation energy 40.2 kcal/mol  (addition)
→ C[C@@](O)([SiH3])[C@@H](Cl)C1=CN1: ΔE 13.1 kcal/mol, activation energy 46.1 kcal/mol  (addition)